Calculated reactions, lowest barriers found (gas phase, electronic energies; reactants and products apart; closed-shell steps only; machine-learned potential)

CC1CPC1.N=C1CCN1O

| product | reaction energy (kcal/mol) | barrier (kcal/mol) |
|---|---|---|
| CC(C)CPON1CCC1=N | -27.4 ± 0.8 | 57.9 ± 0.8 |
| CC1CP(NC2CCN2O)C1 | -18.5 ± 0.8 | 60.6 ± 0.8 |

CC1(C=N)CCCOC1

| product | reaction energy (kcal/mol) | barrier (kcal/mol) |
|---|---|---|
| C[C@]12CC[C@H](OC1)[C@H]2N | -6.6 ± 0.6 | 89.7 ± 0.6 |
| CC(C)(C=N)CCC=O | -0.1 ± 0.6 | 91.4 ± 2.1 |
| CCCC(C)(C=N)C=O | 1.6 ± 0.6 | 91.9 ± 2.1 |
| C#N.CC1CCCOC1 | 9.0 ± 0.6 | 100.8 ± 0.7 |

CC(C)NC(C)(Cl)C#N

| product | reaction energy (kcal/mol) | barrier (kcal/mol) |
|---|---|---|
| C/C(C#N)=N/C(C)C.Cl | 9.3 ± 0.6 | 22.7 ± 0.6 |
| CC(C)=N.CC(Cl)=C=N | 39.4 ± 0.6 | 67.6 ± 0.6 |
| C=CC.CC(N)(Cl)C#N | 20.6 ± 0.6 | 80.9 ± 0.6 |

C[C@@]1(Br)CC(=S)[C@]1(C)O

| product | reaction energy (kcal/mol) | barrier (kcal/mol) |
|---|---|---|
| Br.CC1=CC(=S)C1(C)O | 18.2 ± 0.6 | 48.0 ± 0.6 |
| C/C(O)=C(/C)CC(=S)Br | -2.0 ± 0.6 | 54.4 ± 0.7 |
| C[C@@]1(Br)C=C(S)[C@]1(C)O | 2.9 ± 0.6 | 58.1 ± 0.6 |

CCOC(CC)N=N

| product | reaction energy (kcal/mol) | barrier (kcal/mol) |
|---|---|---|
| CC[CH-][OH+]CC.N#N | 35.4 ± 0.6 | 43.8 ± 0.7 |
| CC/C=N/N.CC=O | 3.1 ± 0.6 | 49.0 ± 0.6 |
| CCC=[N+]=[N-].CCO | 14.8 ± 0.6 | 58.0 ± 0.6 |
| C=C.CCO/C=N\N | 18.6 ± 0.6 | 58.9 ± 0.6 |

CO[C@H](N)[C@H]1O[C@@H]1C

| product | reaction energy (kcal/mol) | barrier (kcal/mol) |
|---|---|---|
| CCC(=O)C(N)OC | -23.1 ± 0.6 | 60.2 ± 2.1 |
| COC(N)CC(C)=O | -25.8 ± 0.6 | 64.4 ± 2.1 |

CCC(CC)OC#CN

| product | reaction energy (kcal/mol) | barrier (kcal/mol) |
|---|---|---|
| C/C=C/CC.NC=C=O | -10.2 ± 0.7 | 33.0 ± 0.6 |
| CCC(CC)O[C]C=N | 13.0 ± 0.6 | 72.9 ± 0.7 |

CN/C(N)=C/CO

| product | reaction energy (kcal/mol) | barrier (kcal/mol) |
|---|---|---|
| C=CC(=N)NC.O | 3.9 ± 0.5 | 32.5 ± 0.5 |

CSPSC.NC(N)C(=O)S

| product | reaction energy (kcal/mol) | barrier (kcal/mol) |
|---|---|---|
| CSP(SC)C(O)(S)C(N)N | -9.8 ± 0.8 | 54.1 ± 2.2 |
| CSP(OC(S)C(N)N)SC | -18.3 ± 0.8 | 55.8 ± 0.8 |

C/N=C1/CC(C)(C)C(N)O1

| product | reaction energy (kcal/mol) | barrier (kcal/mol) |
|---|---|---|
| CNC(=O)CC(C)(C)C=N | -4.4 ± 0.7 | 39.0 ± 0.7 |
| C/N=C(\O)CC(C)(C)C=N | 7.5 ± 0.7 | 45.7 ± 0.7 |

CC(F)OCCN

| product | reaction energy (kcal/mol) | barrier (kcal/mol) |
|---|---|---|
| C=COCCN.F | 21.0 ± 0.5 | 53.9 ± 0.5 |
| CC(F)O[CH-]C[NH3+] | 62.0 ± 0.5 | 75.8 ± 0.5 |
| C[C@H](N)O[C@H](C)F | -6.9 ± 0.5 | 117.9 ± 0.5 |

CC([SiH3])C#COC(C)(C)O

| product | reaction energy (kcal/mol) | barrier (kcal/mol) |
|---|---|---|
| CC(C)=O.CC([SiH3])C=C=O | -16.3 ± 0.7 | 20.4 ± 0.7 |
| C=C(C)O.CC([SiH3])C=C=O | -5.3 ± 0.7 | 33.5 ± 0.7 |
| CC(C)=O.CC([SiH3])C#CO | 12.4 ± 0.7 | 39.7 ± 0.7 |
| CC([SiH2-])C=C=[O+]C(C)(C)O | 48.2 ± 2.1 | 60.5 ± 0.8 |
| C=C(C)OC#CC(C)[SiH3].O | 23.8 ± 0.7 | 80.3 ± 0.7 |